Easiest calculated reactions found for C#CCC1CO1, by partner (electronic energies, gas phase; relative to separate molecules; closed-shell steps only; from a machine-learned potential)

- formaldehyde oxide → C1=C(CC2CO2)COO1 (barrier 2.6 ± 0.4 kcal/mol, reaction energy -77.7 ± 0.4 kcal/mol)
- formonitrile oxide → c1nocc1CC1CO1 (barrier 13.6 ± 0.6 kcal/mol, reaction energy -78.8 ± 0.6 kcal/mol)
- phosphaethene → CPC=C=CC1CO1 (barrier 14.6 ± 0.6 kcal/mol, reaction energy -33.0 ± 0.6 kcal/mol)
- methylborane → B/C(=C\C)CC1CO1 (barrier 15.0 ± 0.6 kcal/mol, reaction energy -39.3 ± 0.6 kcal/mol)
- 1,3-butadiene → C1=CCC(CC2CO2)=CC1 (barrier 25.1 ± 0.4 kcal/mol, reaction energy -59.5 ± 0.4 kcal/mol)
- hydrogen bromide → C#CCC(Br)CO (barrier 26.3 ± 0.5 kcal/mol, reaction energy -33.5 ± 0.5 kcal/mol)
- 1-methoxybutadiene → CO[C@@H]1C=CCC=C1C[C@@H]1CO1 (barrier 26.4 ± 0.5 kcal/mol, reaction energy -53.8 ± 0.5 kcal/mol)
- vinyl alcohol → C=C(CC=O)CC1CO1 (barrier 27.7 ± 0.4 kcal/mol, reaction energy -44.8 ± 0.4 kcal/mol)
- methyl vinyl ether → COCCC=C=CC1CO1 (barrier 35.1 ± 0.4 kcal/mol, reaction energy -22.4 ± 0.4 kcal/mol)
- methylenetrimethylphosphorane → C#CCC1COP(C)(C)(C)C1 (barrier 38.7 ± 0.9 kcal/mol, reaction energy -57.3 ± 0.8 kcal/mol)
- hydrogen fluoride → C#CCC(O)CF (barrier 43.3 ± 0.5 kcal/mol, reaction energy -26.2 ± 0.5 kcal/mol)
- methyl hydroperoxide → C#CCC(O)COOC (barrier 47.1 ± 0.4 kcal/mol, reaction energy -30.6 ± 0.4 kcal/mol)
- ethanol → C#CCC(CO)OCC (barrier 47.4 ± 0.4 kcal/mol, reaction energy -29.4 ± 0.4 kcal/mol)
- methylamine → C#CCC(O)CNC (barrier 48.5 ± 0.6 kcal/mol, reaction energy -34.3 ± 0.6 kcal/mol)
- hydrogen sulfide → C=C(S)CC1CO1 (barrier 49.5 ± 0.5 kcal/mol, reaction energy -34.2 ± 0.5 kcal/mol)
- water → C#CCC(O)CO (barrier 50.6 ± 0.3 kcal/mol, reaction energy -26.5 ± 0.3 kcal/mol)